[3,3] sigmatropic shift, calculated (gas phase, no zero-point energy; closed-shell steps only)

barrier in kcal/mol
C=C=C(OC)OC(S)C=C>>C=C(C/C=C/S)C(=O)OC  19 ± 1
CC(C)=C1CCN1SC#N>>CC(C)(N=C=S)C1=NCC1  20 ± 1
FC#C[C@H]1C[C@]12C=N2>>FC1=C=CCC2=CN12  26 ± 1
C=NC(=O)ONC(=C)O>>C=NC(=O)OCC(=N)O  27 ± 1
C=C(O)NC(C)(F)C(=C)CC>>CC/C(CCC(=N)O)=C(/C)F  33 ± 1
C=C=C1CC1C(=O)N=O>>O=NC1=CCC#CCO1  35 ± 2
CO/C(NC1C=CC1)=C(/C)F>>COC(=N)[C@](C)(F)[C@@H]1C=CC1  36 ± 1
C=CC(F)NC(=C)C>>CC(=N)CC/C=C/F  40 ± 1
C=C[C@H](OC(C)=O)[C@H](C)O>>CC(=O)OC/C=C/C(C)O  46 ± 1
C=C1CC=CCN1>>C=CC1CC(=N)C1  55 ± 2
C=C1CCC(=S)C1Cl>>C=C1CSC(=C)C1Cl  56 ± 2
ClC#COC12C=CN1C2>>O=C=C(Cl)C1C=C2CN21  56 ± 1